Calculated relative energies of isomers, kcal/mol (gas phase, no zero-point energy; best shapes found; ±0.6 kcal/mol)

| isomer | energy |
|---|---|
| C/C=C/CC(C)(N)N | 0.0 |
| C=CC(C)C(C)(N)N | 2.0 |
| C[C@@H]1N[C@@](C)(N)[C@@H]1C | 5.5 |